Calculated reactions (electronic energies, gas phase; closed-shell steps only; ±0.6 kcal/mol)

reactant: CSC(=O)[C:1](CBr)([CH3:2])[Cl:3]
product: CSC(=O)[C:1](CBr)=[CH2:2].[ClH:3]
bonds: broken C1–Cl3, C2–H4; formed Cl3–H4
barrier: 57.6 kcal/mol

reactant: CSC(=O)[C:1](C)([Cl:2])[CH2:3]Br
product: CSC(=O)/[C:1](C)=[CH:3]/Br.[ClH:2]
bonds: broken C1–Cl2, C3–H4; formed Cl2–H4
barrier: 60.0 kcal/mol

reactant: CSC(=O)[C:1](C)([Cl:2])[CH2:3]Br
product: CSC(=O)/[C:1](C)=[CH:3]\Br.[ClH:2]
bonds: broken C1–Cl2, C3–H4; formed Cl2–H4
barrier: 60.9 kcal/mol

reactant: CS[C:1](=[O:2])[C:3](C)([Cl:4])[CH2:5]Br
product: CS[C:1]([OH:2])(/[C:3](C)=[CH:5]/Br)[Cl:4]
bonds: broken C3–Cl4, C5–H6; formed C1–Cl4, O2–H6
barrier: 73.7 kcal/mol

reactant: CSC(=O)[C:1](Cl)([CH3:2])[CH2:3][Br:4]
product: CSC(=O)[C:1](Cl)([CH2:3][CH3:2])[Br:4]
bonds: broken C1–C2, C3–Br4; formed C1–Br4, C2–C3
barrier: 78.0 kcal/mol

reactant: CS[C:1](=[O:2])[C:3](C)(Cl)[CH2:4]Br
product: C/[C:3](Cl)=[CH:4]/Br.CS[C:1][OH:2]
bonds: broken C1–C3, C4–H5; formed O2–H5
barrier: 81.7 kcal/mol